Computed reactions, easiest found (gas phase, electronic energies; reactants and products apart; closed-shell steps only; machine-learned potential)

**CC/C(C)=C/N(C)N**
1. C=N/C=C(\C)CC.N; barrier 75.0 ± 0.6 kcal/mol, energy change -13.3 ± 0.6 kcal/mol  (loss of ammonia)


**C/C(N)=C/N1C=NO1.N#CP1C=CC1**
1. CC(=N)C(C(=N)P1C=CC1)N1C=NO1; barrier 33.5 ± 1.0 kcal/mol, energy change -1.1 ± 1.0 kcal/mol  (addition)


**CC1CSN1O**
1. CC(CS)N=O; barrier 34.8 ± 2.0 kcal/mol, energy change -4.5 ± 0.4 kcal/mol
2. CC1=NSC1.O; barrier 48.1 ± 0.4 kcal/mol, energy change -27.9 ± 0.4 kcal/mol  (loss of water)
3. C=CC.ON=S; barrier 50.0 ± 2.0 kcal/mol, energy change 19.8 ± 0.5 kcal/mol  (retro-[2+2] cycloaddition)
4. CCCSN=O; barrier 94.9 ± 0.4 kcal/mol, energy change -9.4 ± 0.4 kcal/mol